Computed reactions and their energies (gas phase, electronic energies; relative to separate molecules; products apart, ions in contact; closed-shell steps only)

**C/C(N)=C(/C)S.O=c1ncc#c[nH]1**
→ C[C@]1(N)C(=C=N)C=NC(=O)[C@]1(C)S: ΔE -289 ± 4 kJ/mol


**CC=C=C=NC.CCc1cn(C)oso1**
→ C=NC(=C=CC)[C@H]1[C@H](CC)OSON1C: ΔE -128 ± 4 kJ/mol


**C=C(C)C(C)(Cl)NC**
→ C=C(C)/C(C)=[NH+]/C.[Cl-]: ΔE 11 ± 2 kJ/mol
→ C=C(C)C(=C)NC.Cl: ΔE 66 ± 2 kJ/mol
→ CN1C(C)(C)C1(C)Cl: ΔE 48 ± 2 kJ/mol


**CN(N)CC1=CN1**
→ CN([NH-])CC1=[NH+]C1: ΔE 43 ± 9 kJ/mol
→ CN(N)CC1=NC1: ΔE -139 ± 2 kJ/mol
→ CN(N)/C=C1/[CH-][NH2+]1: ΔE 68 ± 2 kJ/mol


**CC(F)/C=C1/CS1**
→ CC(F)C=C=CS: ΔE 34 ± 2 kJ/mol
→ CC=C=C1CS1.F: ΔE 112 ± 2 kJ/mol


**CC1=CN[C@H](C)[C@@H](O)[C@@H]1N**
→ CC1=CNC(C)C=C1N.O: ΔE 39 ± 3 kJ/mol
→ CC1=C[NH2+][C@H](C)[C-](O)[C@@H]1N: ΔE 312 ± 3 kJ/mol
→ C/C(=C/NC(C)C=O)CN: ΔE 78 ± 3 kJ/mol


**CCCC(CN)OC**
→ C=C(CCC)OC.N: ΔE 34 ± 2 kJ/mol
→ C=N.CCCCOC: ΔE 100 ± 2 kJ/mol
→ C.CCCC(=O)CN: ΔE -28 ± 2 kJ/mol


**CC(=N)C12O[S+]1[C-]2C.C[Si]1(O)CC1**
→ C[C-]1[S+]2OC12C(C)(N)O[Si]1(C)CC1: ΔE -38 ± 4 kJ/mol